Calculated reactions, lowest barriers found (electronic energies, gas phase; reactants and products apart; ±0.8 kcal/mol)

# CCBOC.CCCSC=N
1. CCCSCNB(CC)OC; activation energy 18.7 kcal/mol; ΔE = -48.3 kcal/mol
2. C=N.CCCSB(CC)OC; activation energy 43.8 kcal/mol; ΔE = -17.2 kcal/mol
3. CCC=N.CCCSBOC; activation energy 70.2 kcal/mol; ΔE = -14.8 kcal/mol
4. CCB(OC)SC=N.CCC; activation energy 70.8 kcal/mol; ΔE = -21.4 kcal/mol